Calculated start, saddle point and product (gas phase, no zero-point energy; machine-learned potential, ±0.6 kcal/mol)

O=C1CC(O)C(=O)N1 → O=C1C[C@H]2O[C@@]2(O)N1

13
reactant, positions in Å
O 1.6 -2.1 -0.8
C 0.9 -1.2 -0.4
N 0.7 -1.0 1.0
C -0.2 0.1 1.2
O -0.7 0.4 2.3
C -0.4 0.8 -0.1
C 0.1 -0.2 -1.2
O -1.7 1.2 -0.3
H 1.0 -1.6 1.7
H 0.3 1.7 -0.1
H 0.7 0.2 -2.0
H -0.7 -0.7 -1.6
H -2.0 1.5 0.5

13
transition state, 51.3 kcal/mol above the reactant
O 1.4 -2.3 -0.8
C 0.8 -1.3 -0.4
N 0.5 -0.9 0.9
C -0.1 0.2 1.0
O -0.6 0.7 2.1
C -0.4 0.9 -0.3
C 0.2 -0.1 -1.3
O -1.8 0.8 -0.2
H 0.6 -1.6 1.7
H 0.1 1.9 -0.4
H 1.0 0.3 -1.9
H -0.5 -0.5 -1.9
H -1.4 1.2 1.8

13
product, +31.5 kcal/mol relative to the reactant
O 1.1 -2.4 -0.8
C 0.7 -1.3 -0.4
N 0.4 -0.9 0.9
C -0.4 0.3 0.9
O -0.4 0.9 2.1
C -0.3 0.9 -0.4
C 0.4 -0.1 -1.3
O -1.6 0.3 0.2
H 0.3 -1.6 1.6
H -0.4 1.9 -0.6
H 1.3 0.3 -1.7
H -0.2 -0.4 -2.2
H -1.1 1.4 2.2

Bond lengths, start to saddle to product (Å; atoms in order): O8–H13 0.96, 2.02, 2.35; C4–O8 2.42, 2.11, 1.42; O5–H13 2.46, 0.99, 0.96


C=C(C)CCN1OO1 → CC1(CCN=O)CO1

17
reactant, positions in Å
C 1.4 -1.4 0.2
C 0.9 -0.3 -0.2
C 0.9 0.1 -1.6
C 0.4 0.7 0.8
C -1.2 0.9 0.7
N -1.8 -0.3 1.1
O -3.1 -0.3 0.5
O -2.0 -1.1 -0.0
H 1.4 -1.7 1.3
H 1.8 -2.1 -0.5
H 1.3 1.1 -1.8
H 1.3 -0.6 -2.2
H -0.2 0.2 -2.0
H 0.8 1.7 0.7
H 0.6 0.4 1.8
H -1.5 1.7 1.4
H -1.5 1.2 -0.3

17
transition state, 18.7 kcal/mol above the reactant
C 0.9 -1.5 0.2
C 0.8 -0.2 -0.2
C 1.0 0.2 -1.7
C 0.4 0.9 0.7
C -1.2 0.9 0.8
N -1.5 -0.5 1.1
O -2.8 -0.8 0.7
O -1.1 -1.2 -0.0
H 0.8 -1.7 1.2
H 1.1 -2.3 -0.5
H 1.9 0.9 -1.7
H 1.1 -0.6 -2.3
H 0.1 0.8 -2.0
H 0.7 1.9 0.4
H 0.8 0.7 1.7
H -1.5 1.5 1.6
H -1.6 1.2 -0.1

17
product, -67.3 kcal/mol relative to the reactant
C 1.4 -1.5 -0.1
C 0.5 -0.4 -0.3
C 0.2 0.1 -1.7
C 0.3 0.5 0.9
C -1.0 1.2 1.0
N -2.0 0.1 1.4
O -2.9 -0.0 0.5
O -0.0 -1.7 -0.0
H 1.9 -1.7 0.8
H 1.8 -2.0 -1.0
H 0.8 1.0 -1.9
H 0.4 -0.6 -2.4
H -0.9 0.4 -1.7
H 1.1 1.3 0.8
H 0.6 -0.0 1.8
H -1.1 1.8 1.9
H -1.4 1.7 0.1

Bond lengths, start to saddle to product (Å; atoms in order): N6–O8 1.43, 1.44, 3.04; O7–O8 1.47, 1.87, 3.39; C1–O8 3.47, 2.00, 1.43; C2–O8 3.06, 2.17, 1.44